Calculated relative energies of isomers, kcal/mol (gas phase, electronic energies; best shapes found; machine-learned potential, ±0.6 kcal/mol)

C=NCC1CC1=C < C=NCCC1=CC1 < CN1CCC12C=C2
0.0, 13.3, 22.0

CCC1CN(C)NS1 < CCC1CN(C)S1=N < C/C=C/CN(C)NS
0.0, 16.6, 18.7

CCC(O)C(=S)Br < CCSC(Br)C=O < CCS/C(Br)=C/O
0.0, 0.2, 1.1

C[C@@H]1CN(C)[C@](N)(CO)N1 < C/C=N/C(N)(CO)N(C)C < C=CNC(N)(CO)N(C)C
0.0, 17.0, 19.4

CC(=O)NN(C)C(C)(O)C=N < C=C(O)NN(C)C(C)(O)C=N < CC(=O)N[NH+](C)C(C)(O)[C-]=N
0.0, 26.5, 54.9

CC1(C#N)NCC1=O < CC1=C=NC(=O)CN1 < C=C1NCC2(O)N=C12
0.0, 26.3, 53.5

C[C@@H]1CCO[Si@]1(C)O < C=C(C)[Si](C)(O)OC < CO[Si]1(C)OC1(C)C
0.0, 15.1, 42.8

C=C(C=N)/C(=C/C)CS < C=C(CN)/C(C=S)=C/C < C=C/C(C=S)=C(\C)CN < CC1CC(CN)=C1C=S < C=C/C(=C\S)C(=C)CN
0.0, 4.0, 4.5, 5.8, 6.0

C=C/C(F)=C(\C=N)CO < OC[C@@]12N[C@@H]1CC=C2F < OCC1=CN[C@@H]2C[C@]12F < C/C=C(/F)C(=C=N)CO < N=CC1(CO)CC=C1F < C=C=C(F)/C(=C\N)CO < C=C[C@@H](F)[C@]1(C=N)CO1
0.0, 2.6, 2.8, 8.1, 8.5, 17.0, 17.6

N=C1NCCOC1Cl < C=CNC(=N)C(O)Cl < NC1=C(Cl)OCCN1 < C=COC(Cl)C(=N)N < N#CNCCOCCl < N#CC(Cl)OCCN
0.0, 6.3, 9.6, 11.6, 14.7, 15.9